Partners for FCc1cccs1: lowest calculated barriers found (electronic energies, gas phase; relative to the pair in contact; products in contact; closed-shell steps only; from a machine-learned potential, ±0.03 eV)

hydronium: C=C1C=CC=[S+]1.F.O, barrier 0.15 eV, ΔE -0.51 eV
methoxide: CO.FCc1cc[c-]s1, barrier 0.28 eV, ΔE 0.11 eV
acetylium: C=C1C=CC=[S+]1.CC(=O)F, barrier 0.35 eV, ΔE -0.59 eV
hydroxide: F[CH-]c1cccs1.O, barrier 0.37 eV, ΔE 0.12 eV
nitronium: C=C1C=CC=[S+]1.O=[N+]([O-])F, barrier 0.64 eV, ΔE 0.11 eV
chloride: ClCc1cccs1.[F-], barrier 1.37 eV, ΔE 1.00 eV
bromide: FC/C([S-])=C/C=C\Br, barrier 2.89 eV, ΔE 1.38 eV